Computed activation energies (gas phase, no zero-point energy; closed-shell steps only; from a machine-learned potential)

reaction, barrier (eV)
COC(Cl)/C=C\C=N -> CO/C=C\C=C/NCl | 2.19 ± 0.02
COC(Cl)/C=C\C=N -> COC=C=CC=N.Cl | 2.24 ± 0.03
COC(Cl)/C=C\C=N -> CO/C=C\C=C=N.Cl | 2.27 ± 0.02
COC(Cl)/C=C\C=N -> COC1C=CC=N1.Cl | 2.33 ± 0.02
COC(Cl)/C=C\C=N -> C=O.N=CC/C=C\Cl | 2.59 ± 0.02
COC(Cl)/C=C\C=N -> CO[C@H](Cl)[C@@H]1C=CN1 | 2.64 ± 0.02
C/C=C(/OC)OCSN -> COC(=O)C(C)CSN | 1.90 ± 0.09
C/C=C(/OC)OCSN -> CC#COCSN.CO | 3.65 ± 0.03
C/C=C(/OC)OCSN -> C/C=C/OC.NSC=O | 4.06 ± 0.03
C/C=C/[NH+](CC)[BH-]1CC/C1=N/C -> C/C=C/[NH+](CC)[BH-]1CC1/C=N/C | 3.24 ± 0.04
Br[C@H]1C[C@H]2CN(C1)O2 -> C=NCC(Br)CC=O | 1.37 ± 0.09
Br[C@H]1C[C@H]2CN(C1)O2 -> Br.C1=CC2CN(C1)O2 | 2.30 ± 0.02
Br[C@H]1C[C@H]2CN(C1)O2 -> ON1CC=CC(Br)C1 | 2.71 ± 0.02